Computed reactant, transition state and product (gas phase, electronic energies; ±0.7 kcal/mol)

CCCC(=N)C/C(C)=C\Br → C=C(C)CBr.CCCC#N

Start (Å)
C -3.3 1.6 0.6
C -2.3 0.6 0.3
C -1.0 1.2 -0.4
C 0.0 0.2 -0.7
N 0.4 0.0 -1.9
C 0.6 -0.6 0.5
C 1.9 -1.2 0.2
C 3.1 -0.3 0.3
C 2.1 -2.5 -0.2
Br 0.7 -3.7 -0.4
H -3.7 2.1 -0.4
H -3.0 2.4 1.2
H -4.2 1.1 1.0
H -2.0 0.1 1.2
H -2.7 -0.2 -0.4
H -1.3 1.7 -1.3
H -0.6 1.9 0.3
H 1.1 -0.7 -2.0
H -0.1 -1.4 0.7
H 0.7 0.1 1.3
H 3.2 0.1 1.3
H 4.1 -0.8 -0.0
H 3.0 0.6 -0.4
H 3.1 -2.9 -0.4

Saddle point (Å), 44.0 kcal/mol above the start
C -3.3 1.6 0.4
C -2.3 0.5 0.1
C -1.0 1.1 -0.5
C -0.0 0.1 -0.9
N 0.4 -0.4 -1.9
C 0.7 -0.6 0.8
C 1.9 -1.1 0.4
C 3.1 -0.2 0.5
C 1.9 -2.1 -0.6
Br 0.7 -3.5 -0.5
H -3.6 2.1 -0.5
H -2.9 2.4 1.1
H -4.2 1.2 0.8
H -2.0 0.0 1.1
H -2.7 -0.2 -0.6
H -1.3 1.7 -1.4
H -0.6 1.8 0.2
H 1.3 -1.3 -1.5
H -0.1 -1.3 1.0
H 0.7 0.2 1.5
H 3.2 0.2 1.5
H 4.0 -0.8 0.2
H 3.0 0.6 -0.2
H 2.9 -2.5 -1.0

Product (Å), 0.7 kcal/mol from the start
C -3.3 0.7 0.3
C -2.2 0.2 -0.6
C -1.1 1.2 -0.9
C -0.0 0.8 -1.7
N 0.8 0.3 -2.4
C 0.9 -0.3 1.7
C 1.8 -0.7 0.8
C 3.0 0.2 0.4
C 1.7 -1.9 -0.0
Br 0.2 -3.1 0.3
H -3.8 1.6 -0.2
H -2.8 1.0 1.2
H -4.0 -0.1 0.5
H -1.7 -0.7 -0.2
H -2.6 -0.2 -1.6
H -1.6 2.1 -1.4
H -0.7 1.6 0.0
H 1.7 -1.7 -1.1
H 0.0 -0.9 1.9
H 1.0 0.6 2.2
H 3.0 1.1 1.0
H 3.9 -0.4 0.6
H 2.9 0.5 -0.7
H 2.6 -2.5 0.2

Bond lengths, start to saddle to product (Å; atoms in order): C4-C6 1.52, 1.95, 3.71; N5-H18 1.02, 1.38, 2.56; C9-H18 2.72, 1.30, 1.09